Calculated reactions (gas phase, no zero-point energy; relative to separate molecules; closed-shell steps only)

reaction, barrier (kJ/mol)
CC(C)C(=O)OC=O>>CC(C)=C=O.O=CO,172 ± 1
CC(C)C(=O)OC=O>>CC(C)C=O.O=C=O,210 ± 1
CC(C)C(=O)OC=O>>C[C@H]1C[C@@H](O)OC1=O,351 ± 1
COC1CCSC1=O>>C=O.OC1=CCCS1,274 ± 3
COC1CCSC1=O>>COC(=C=O)CCS,287 ± 3
COC1CCSC1=O>>CO.O=C1C=CCS1,294 ± 2
COC1CCSC1=O>>COC(C=O)CC=S,319 ± 2
COC1CCSC1=O>>COC1=C(O)SCC1,348 ± 2
COC1CCSC1=O>>C=CC(OC)C(O)=S,366 ± 9
CCN1C=C1C.FC1=COCN1>>CCN1[C-](C)C1[NH+]1COC=C1F,125 ± 4
N/C=C(\F)CO.O=C(CP)CCl>>N=C[C@](F)(CO)[C@@](O)(CP)CCl,118 ± 4
N/C=C(\F)CO.O=C(CP)CCl>>N/C=C(\F)COC(O)(CP)CCl,158 ± 4
N/C=C(\F)CO.O=C(CP)CCl>>N=C[C@](F)(CO)O[C@H](CP)CCl,213 ± 4
C=C(CN)[C@]1(S)CN[C@H]1N>>C=C(S)C(=C)CN.N=CN,204 ± 3
C=C(CN)[C@]1(S)CN[C@H]1N>>C[C@]1(CN)S[C@]12CN[C@H]2N,213 ± 3
C=C(CN)[C@]1(S)CN[C@H]1N>>C=C(CN)C(S)(C=N)CN,250 ± 3
C=COC1C(=O)OC([O-])=C1C(F)F>>C=C[O-].O=C1C=C(C(F)F)C(=O)O1,98 ± 4
C#Cc1ccns1>>C#CC(=S)C1C=N1,339 ± 9
C#Cc1ccns1>>C#Cc1c[c-][nH+]s1,342 ± 2
C#Cc1ccns1>>C1=C=CSN=CC=1,389 ± 2
C#Cc1ccns1>>C=C1C2=C1SN=C2,457 ± 2
CSC(C)(Cl)B(C)C>>CSB(C)C(C)(C)Cl,132 ± 2
CSC(C)(Cl)B(C)C>>C=C(Cl)SC.CBC,196 ± 2
CSC(C)(Cl)B(C)C>>CB(C)SC(C)(C)Cl,307 ± 2
CSC(C)(Cl)B(C)C>>CB(C)C(C)=S.CCl,337 ± 9